Lowest calculated barriers found (electronic energies, gas phase; reactants and products apart; closed-shell steps only; machine-learned potential)

Start: CCN1[C@@H](N)[C@H]1[SiH3]

| product | reaction energy (kcal/mol) | barrier (kcal/mol) | kind |
|---|---|---|---|
| CCN([SiH3])/C=C/N | -21.5 ± 0.5 | 36.5 ± 0.5 |  |
| CCN([SiH3])/C=C\N | -23.9 ± 0.5 | 51.8 ± 2.1 |  |
| CCNC([SiH3])C=N | -10.5 ± 0.5 | 55.0 ± 0.5 |  |
| CC/N=C(\[SiH3])CN | -10.5 ± 0.5 | 56.8 ± 0.5 |  |


Start: CC(C)(C=O)[N+]1(C)[BH2-]O1

| product | reaction energy (kcal/mol) | barrier (kcal/mol) | kind |
|---|---|---|---|
| CC(C)=[N+](C)[BH2-]O.[C-]#[O+] | -40.5 ± 0.7 | 41.7 ± 2.1 | loss of carbon monoxide |
| CC(C)=[N+](C)[BH2-]OC=O | -54.1 ± 0.7 | 43.2 ± 0.7 |  |
| C=[N+]1[BH2-]O1.CC(C)=CO | 30.1 ± 0.6 | 65.2 ± 0.6 |  |
| C=C(C)[N+]1(C)[BH2-]O1.C=O | 30.5 ± 0.6 | 79.7 ± 0.7 | loss of formaldehyde |
| CC1(C)C(O)C[N+]12[BH2-]O2 | 6.6 ± 0.6 | 89.1 ± 0.7 |  |


Start: C#CC(C)(O)O.O=C1OOS1

| product | reaction energy (kcal/mol) | barrier (kcal/mol) | kind |
|---|---|---|---|
| C#C[C@](C)(O)O[C@]1(O)OOS1 | 7.7 ± 0.8 | 44.1 ± 0.8 | addition |


Start: CCC(O)SCC#CCl

| product | reaction energy (kcal/mol) | barrier (kcal/mol) | kind |
|---|---|---|---|
| C=C=CCl.CCC(O)=S | 0.2 ± 0.6 | 37.2 ± 0.7 |  |
| CCC=O.SCC#CCl | 15.3 ± 0.6 | 50.0 ± 0.6 |  |
| CCC1OC(Cl)=CCS1 | -34.5 ± 0.6 | 73.6 ± 2.1 |  |